Isomers, calculated energies in kcal/mol (gas phase, electronic energies; best shapes found; ±0.6 kcal/mol)

C=N[C@@H]1C[C@@H](F)CC1=O < CC(F)CC1=NCC1=O < C=NC(=C=O)CC(C)F < C=N[C@@]1(C=O)C[C@@]1(C)F
0.0, 15.2, 22.2, 27.1

---

CCN(C)C(C)O[SiH2]S < CCC(O[SiH2]S)N(C)C < CCC(C)N(C)O[SiH2]S
0.0, 0.7, 28.8